Computed reactions, easiest found (gas phase, no zero-point energy; relative to separate molecules; products apart, ions in contact)

Reactions of CC(C)(N)SC(=O)CN
→ CC(C)=N.NCC(O)=S: Ea = 19 ± 1 kcal/mol, reaction energy +22 ± 1 kcal/mol
→ CC1(C)NC(O)(CN)S1: Ea = 52 ± 1 kcal/mol, reaction energy +14 ± 1 kcal/mol
→ CC(C)(N)S.NC=C=O: Ea = 66 ± 1 kcal/mol, reaction energy +41 ± 1 kcal/mol
→ CC(C)(N)S/C(O)=C\N: Ea = 75 ± 1 kcal/mol, reaction energy +16 ± 1 kcal/mol
→ CC(C)(N)S/C(O)=C/N: Ea = 77 ± 1 kcal/mol, reaction energy +11 ± 1 kcal/mol


Reactions of CC#CN.CCNC(O)S
→ CC=C=N.CC[NH2+]C(O)[S-]: Ea = 16 ± 1 kcal/mol, reaction energy +1 ± 1 kcal/mol
→ CC=C=N.CCNC=O.S: Ea = 31 ± 1 kcal/mol, reaction energy -17 ± 1 kcal/mol
→ CCNC(O)S/C(C)=C\N: Ea = 53 ± 2 kcal/mol, reaction energy -42 ± 1 kcal/mol


Reactions of C=C=C(OC=C)C(C)OC
→ COC(C)C#CCCC=O: Ea = 32 ± 1 kcal/mol, reaction energy -19 ± 1 kcal/mol
→ C=CO/C(C=C)=C\C.C=O: Ea = 46 ± 1 kcal/mol, reaction energy -7 ± 1 kcal/mol
→ C=C=O.CC#CC(C)OC: Ea = 52 ± 1 kcal/mol, reaction energy +2 ± 1 kcal/mol
→ C=C=C=C(C)OC.CC=O: Ea = 58 ± 2 kcal/mol, reaction energy +6 ± 1 kcal/mol
→ C=C=C(C=C)OC=C.CO: Ea = 70 ± 1 kcal/mol, reaction energy +16 ± 1 kcal/mol


Reactions of N#CN1CNC1N
→ C=NC#N.N=CN: Ea = 21 ± 1 kcal/mol, reaction energy +4 ± 1 kcal/mol
→ C=N.N#C/N=C\N: Ea = 43 ± 1 kcal/mol, reaction energy -2 ± 1 kcal/mol


Reactions of C=CC(N)(N)S
→ C=CC(N)=[NH2+].[SH-]: Ea = 25 ± 1 kcal/mol, reaction energy +5 ± 1 kcal/mol
→ C=CC(=N)N.S: Ea = 26 ± 1 kcal/mol, reaction energy +5 ± 1 kcal/mol
→ C=CC(N)([NH3+])[S-]: Ea = 30 ± 1 kcal/mol, reaction energy +18 ± 1 kcal/mol


Reactions of NC(N)=C1NOCO1
→ C=O.N=C([O-])C(N)=[NH2+]: Ea = 8 ± 1 kcal/mol, reaction energy -35 ± 1 kcal/mol


Reactions of CCOC1CN1.S/C=C1/NP1
→ CCOC1C[NH+]1/C(=C\S)N[PH-]: Ea = 37 ± 1 kcal/mol, reaction energy +12 ± 1 kcal/mol


Reactions of COOC(=S)S
→ CO.S=C1OS1: Ea = 16 ± 2 kcal/mol, reaction energy -11 ± 1 kcal/mol
→ C=O.O=C(S)S: Ea = 23 ± 1 kcal/mol, reaction energy -53 ± 1 kcal/mol